Isomers, calculated energies in kcal/mol (gas phase, electronic energies; best shapes found)

CC(=C=CF)OCC=O < CC1=C=C(F)OCCO1 < CC1(C#CF)OCCO1 < C=C(C#CF)OCCO
0.0, 1.2 ± 0.6, 12.6 ± 0.6, 24.4 ± 0.6

O=C1OC2CCN(O1)C(=O)C2 < C=CC1CC(=O)NOC(=O)O1 < C=CC1CC(O)=NOC(=O)O1 < C=CC(C)OC(=O)ON=C=O < C=C=CC/C(O)=N\OC(=O)O
0.0, 3.6 ± 0.8, 9.3 ± 0.8, 14.7 ± 0.8, 17.8 ± 0.8

C=C=C1CC(C)CC1=C < C=C1CC(C)=C1/C=C/C < C#C/C(=C\CC)C(=C)C < C=C=C(/C=C/C)C(=C)C < C=CC1C(C)=C1C(=C)C
0.0, 6.4 ± 0.4, 13.7 ± 0.4, 14.0 ± 0.4, 27.8 ± 0.4

FC1CCC=NC1 < [C-]#[N+]CC(F)CC < C=N/C=C\CCF < C=CC(F)CN=C < F[C@@]12CC[C@@H]1NC2 < FC1CC[C]NC1
0.0, 17.0 ± 0.5, 21.8 ± 0.5, 25.3 ± 0.5, 34.6 ± 0.5, 35.8 ± 0.5

O=C1NCCN1 < OC1=NCCN1 < NCCN=C=O < NC/C=N/C=O
0.0, 16.1 ± 0.4, 17.1 ± 0.4, 34.8 ± 0.4

CCC/C(C)=N\C(C)=O < CC/C=C(C)\N=C(\C)O < C/C=C/C(C)=N\C(C)O < C/C=C\C(C)=N/C(C)O
0.0, 5.6 ± 0.6, 18.2 ± 0.6, 19.7 ± 0.6

CC1=N[C@@H](CO)C[C@@]1(C)Cl < CC(=N)C(C)(Cl)/C=C/CO < CC(=N)[C@@](C)(Cl)C[C@H]1CO1 < CC(=N)[C@@](C)(Cl)C[C@@H]1CO1 < C[C@]1(Cl)[C@H](/C=C/O)[C@@]1(C)N
0.0, 21.7 ± 0.7, 30.3 ± 0.7, 31.2 ± 0.7, 32.1 ± 0.7

CCc1cnc(C)cc1C < CCC1=C=NC(C)C=C1C < CCC1=C(C)CC(C)=N[C]1 < CCC1C#[N+][C-](C)C=C1C < CCC1=C(C)[C@@H]2C1=N[C@H]2C
0.0, 73.8 ± 0.7, 78.9 ± 0.7, 82.9 ± 0.7, 94.4 ± 0.7

CCN=C=O < C=NC(C)=O < C/C=N/C=O < CCOC#N < OC1=NCC1 < O=CN1CC1 < CC1N=C1O
0.0, 14.6 ± 0.3, 15.2 ± 0.3, 24.8 ± 0.3, 25.1 ± 0.3, 31.4 ± 0.3, 42.8 ± 0.3

OCC[C@@H]1CC=C(NO)[C@@H]1S < C=C/C(NO)=C(/S)CCCO < C=C(S)/C(=C\CCCO)NO < C/C=C(/NO)[C@@]1(S)C[C@H]1CO
0.0, 15.2 ± 0.8, 17.6 ± 0.8, 19.0 ± 0.8